Substituent effects on [R]c1ccccc1 with hydrogen bromide (addition), computed (gas phase, electronic energies; relative to separate molecules; lowest routes found; machine-learned potential, ±0.8 kcal/mol)

R = oxiranyl: Br.c1ccc(C2CO2)cc1 → Br[C@H]1C=CC([C@@H]2CO2)=CC1

| R | barrier (kcal/mol) | reaction energy (kcal/mol) |
|---|---|---|
| dihydroxyboryl | 41.3 | 12.2 |
| isopropyl | 41.8 | 11.7 |
| oxiranyl | 42.7 | 11.7 |
| carboxymethyl | 43.3 | 11.7 |
| formyl | 44.3 | 11.5 |
| chloro | 45.6 | 12.9 |